Easiest reactions found, calculated (electronic energies, gas phase; products apart, ions in contact; closed-shell steps only)

**CC#CC(N=N)C(=O)S**
- CC=C=CC(=O)S.N#N: ΔE -251 ± 3 kJ/mol   activation energy 34 ± 3 kJ/mol  (loss of nitrogen)
- CC#C/C=C(\O)S.N#N: ΔE -199 ± 3 kJ/mol   activation energy 44 ± 3 kJ/mol  (loss of nitrogen)
- CC#CC(N=N)C(O)=S: ΔE +15 ± 3 kJ/mol   activation energy 146 ± 3 kJ/mol  ([1,3] hydrogen shift)

**CC1(Br)OCCO1**
- Br.C=C1OCCO1: ΔE +104 ± 2 kJ/mol   activation energy 106 ± 2 kJ/mol  (loss of hydrogen bromide)
- CC(=O)OCCBr: ΔE -56 ± 2 kJ/mol   activation energy 212 ± 2 kJ/mol
- BrCC1OCCO1: ΔE +41 ± 2 kJ/mol   activation energy 273 ± 2 kJ/mol
- Br.C[C@@]12OC[C@@H]1O2: ΔE +220 ± 2 kJ/mol   activation energy 306 ± 2 kJ/mol  (loss of hydrogen bromide)
- C=C(Br)OCCO: ΔE +96 ± 2 kJ/mol   activation energy 321 ± 2 kJ/mol
- C1CO1.CC(=O)Br: ΔE +130 ± 2 kJ/mol   activation energy 328 ± 2 kJ/mol

**CN(O)C(=O)CCl**
- CN(O)/C(O)=C\Cl: ΔE +97 ± 2 kJ/mol   activation energy 264 ± 2 kJ/mol  ([1,3] hydrogen shift)
- C[NH+](O)/C([O-])=C/Cl: ΔE +135 ± 2 kJ/mol   activation energy 290 ± 2 kJ/mol  ([1,3] hydrogen shift)
- C=NC(=O)CCl.O: ΔE -56 ± 2 kJ/mol   activation energy 292 ± 2 kJ/mol  (loss of water)
- CO/C(CCl)=N/O: ΔE +56 ± 2 kJ/mol   activation energy 300 ± 2 kJ/mol  ([1,3] shift of a group)
- C[NH+]([O-])C(=O)CCl: ΔE +120 ± 2 kJ/mol   activation energy 511 ± 9 kJ/mol  ([1,2] hydrogen shift)

**CC[Si@@]1(C)C[C@@H]1[SiH3]**
- CC[SiH](C)CC=[SiH2]: ΔE +63 ± 2 kJ/mol   activation energy 191 ± 2 kJ/mol
- C=C([SiH3])[SiH](C)CC: ΔE -23 ± 2 kJ/mol   activation energy 265 ± 2 kJ/mol
- CC[SiH](C)/C=C\[SiH3]: ΔE -6 ± 2 kJ/mol   activation energy 268 ± 2 kJ/mol
- CC[SiH](C)/C=C/[SiH3]: ΔE -16 ± 2 kJ/mol   activation energy 271 ± 2 kJ/mol
- CC[Si@]1(C)[SiH2][C@H]1C: ΔE +20 ± 2 kJ/mol   activation energy 355 ± 2 kJ/mol

**NC(Br)C1=CCN1**
- [Br-].[NH2+]=CC1=CCN1: ΔE +32 ± 2 kJ/mol   activation energy 70 ± 2 kJ/mol  (dissociation)
- C=CC(=N)C(N)Br: ΔE -68 ± 2 kJ/mol   activation energy 127 ± 2 kJ/mol  (ring opening)

**CCC(C=N)CCN(C)O**
- C=CN(C)O.CC/C=C\N: ΔE +108 ± 3 kJ/mol   activation energy 248 ± 3 kJ/mol
- CCC(C=N)C/C=N/C.O: ΔE -94 ± 3 kJ/mol   activation energy 257 ± 3 kJ/mol  (loss of water)
- C=NCCC(C=N)CC.O: ΔE -80 ± 3 kJ/mol   activation energy 262 ± 3 kJ/mol  (loss of water)
- C=C(C=N)CC.CN(C)O: ΔE +87 ± 3 kJ/mol   activation energy 438 ± 3 kJ/mol

**C/C(CNN)=[O+]\[BH-]1CN=C(Cl)C1**
- C/C(=C/N[NH3+])O[BH-]1CN=C(Cl)C1: ΔE +64 ± 4 kJ/mol   activation energy 174 ± 4 kJ/mol  ([1,3] hydrogen shift)
- C/C(O[BH-]1CN=C(Cl)C1)=[N+](/C)N: ΔE -68 ± 4 kJ/mol   activation energy 382 ± 4 kJ/mol

**B/C(N)=C(/O)C1(C)CC1**
- CC1=C(O)C(=[NH2+])[BH2-]CC1: ΔE -87 ± 3 kJ/mol   activation energy 129 ± 3 kJ/mol  ([1,4] shift of a group)
- B=C(N)C(O)C1(C)CC1: ΔE +163 ± 3 kJ/mol   activation energy 208 ± 3 kJ/mol  ([1,3] hydrogen shift)
- BC(=C=N)C1(C)CC1.O: ΔE +75 ± 3 kJ/mol   activation energy 304 ± 3 kJ/mol  (loss of water)
- BC(=N)/C(O)=C(\C)CC: ΔE -16 ± 3 kJ/mol   activation energy 323 ± 3 kJ/mol

**CC(C)=CC(C)Cl**
- C=C(C)/C=C/C.Cl: ΔE +67 ± 2 kJ/mol   activation energy 160 ± 2 kJ/mol  (loss of hydrogen chloride)
- CC(C)[C@@H]1C[C@@H]1Cl: ΔE +47 ± 2 kJ/mol   activation energy 357 ± 9 kJ/mol
- C.C=C(C)/C=C\Cl: ΔE +96 ± 2 kJ/mol   activation energy 374 ± 2 kJ/mol  (loss of methane)

**C/C=C(/CC)N(C)SNN**
- C/C=C(/CC)[NH+](C)[S-].N=N: ΔE +122 ± 3 kJ/mol   activation energy 143 ± 3 kJ/mol
- C/C=C(/CC)N(C)S.N=N: ΔE +84 ± 3 kJ/mol   activation energy 178 ± 3 kJ/mol
- CC[C@@H]1[C@H](C)NNSN1C: ΔE -23 ± 3 kJ/mol   activation energy 293 ± 3 kJ/mol

**CC[C@@]1(C)CC(=O)[C@H]1C**
- C=C(C)CC.CC=C=O: ΔE +114 ± 2 kJ/mol   activation energy 189 ± 2 kJ/mol  (retro-[2+2] cycloaddition)
- C/C=C(/C)CC.C=C=O: ΔE +107 ± 2 kJ/mol   activation energy 197 ± 2 kJ/mol  (retro-[2+2] cycloaddition)
- CC[C@@]1(C)C[C@]1(C)C=O: ΔE +31 ± 2 kJ/mol   activation energy 309 ± 2 kJ/mol
- CCC1(C)CC(O)=C1C: ΔE +53 ± 2 kJ/mol   activation energy 330 ± 2 kJ/mol

**C#CCN(C#CC)N=C=CC**
- C#CCN=C=C(C)C(C)C#N: ΔE -266 ± 3 kJ/mol   activation energy 40 ± 3 kJ/mol  ([3,3] sigmatropic shift)